Lowest calculated barriers found (gas phase, electronic energies; relative to separate molecules; products apart, ions in contact; closed-shell steps only)

C=C(S)[SiH2]C.C=CO/C=N/O

| product | barrier (kcal/mol) | reaction energy (kcal/mol) |
|---|---|---|
| C[SiH2]C(=S)CC(C)O/C=N/O | 22.3 ± 0.8 | -28.8 ± 0.8 |
| C[SiH2]C(=S)CCCO/C=N/O | 25.4 ± 0.8 | -25.6 ± 0.8 |
| C=CO[C@H](N=O)[C@@](C)(S)[SiH2]C | 35.6 ± 0.8 | -6.0 ± 0.8 |
| C=CO[C@H](N=O)[C@](C)(S)[SiH2]C | 35.7 ± 0.8 | -6.5 ± 0.8 |
| C=CO[C@H](C[C@@H](S)[SiH2]C)N=O | 36.0 ± 0.8 | -7.0 ± 0.8 |
| C=C([SiH2]C)SC(C)O/C=N/O | 37.8 ± 0.8 | -25.8 ± 0.8 |
| C=CO/C=N/OCC(S)[SiH2]C | 52.2 ± 0.8 | -14.5 ± 0.8 |

CC[C@H](C)C(=S)[C@@H](P)CC

| product | barrier (kcal/mol) | reaction energy (kcal/mol) |
|---|---|---|
| CC[C@H](C)[C@]1(S)P[C@H]1CC | 43.3 ± 0.7 | -0.1 ± 0.7 |
| CC[C@H](P)C1(S)[C@@H](C)[C@@H]1C | 65.2 ± 0.7 | 10.6 ± 0.7 |

C=C(O)O

| product | barrier (kcal/mol) | reaction energy (kcal/mol) |
|---|---|---|
| C=C=O.O | 47.7 ± 0.2 | 10.5 ± 0.2 |
| CC(=O)O | 48.0 ± 0.2 | -26.9 ± 0.2 |
| C#CO.O | 90.3 ± 0.2 | 44.1 ± 0.2 |

CCC(C)(ON)C1CC1

| product | barrier (kcal/mol) | reaction energy (kcal/mol) |
|---|---|---|
| CCC(C)([NH2+][O-])C1CC1 | 61.4 ± 2.1 | 15.7 ± 0.6 |
| C=C(CC)C1CC1.NO | 63.3 ± 0.6 | 18.7 ± 0.6 |
| C/C=C(\C)C1CC1.NO | 63.9 ± 0.6 | 17.7 ± 0.6 |
| C=C(C)C(C)(CC)ON | 78.8 ± 2.1 | -6.6 ± 0.6 |
| C/C=C/C(C)(CC)ON | 92.6 ± 0.6 | -6.8 ± 0.6 |

C=C1[C@H](CF)[C@]1(C)Cl

| product | barrier (kcal/mol) | reaction energy (kcal/mol) |
|---|---|---|
| C=C=C(CF)C(C)Cl | 70.7 ± 0.6 | -7.2 ± 0.6 |
| C/C(Cl)=C(C)\C=C/F | 73.2 ± 0.6 | -21.4 ± 0.6 |

CONCF

| product | barrier (kcal/mol) | reaction energy (kcal/mol) |
|---|---|---|
| C=NOC.F | 49.6 ± 0.3 | 4.6 ± 0.3 |
| CO.N=CF | 62.1 ± 0.4 | -24.0 ± 0.4 |
| COCNF | 72.9 ± 0.4 | 13.2 ± 0.3 |

C=C1C=C2NCCC12C

| product | barrier (kcal/mol) | reaction energy (kcal/mol) |
|---|---|---|
| C=C=CC1=C(C)CCN1 | 32.8 ± 0.7 | -7.8 ± 0.7 |
| CCC1=CC2=C1CCN2 | 95.0 ± 2.1 | 35.3 ± 0.6 |

CC1CSNSC1

| product | barrier (kcal/mol) | reaction energy (kcal/mol) |
|---|---|---|
| CC(C[S-])C[S+]=N | 47.4 ± 2.1 | 46.6 ± 2.1 |
| CC1CS[NH+]([S-])C1 | 64.7 ± 2.1 | 23.1 ± 0.5 |
| C=C(C)C.S=[NH+][S-] | 92.2 ± 0.6 | 40.7 ± 0.5 |

C[C@H]1NC=CO[C@@](F)(S)O1

| product | barrier (kcal/mol) | reaction energy (kcal/mol) |
|---|---|---|
| C/C=N/C=C\OC(O)(F)S | 27.0 ± 0.7 | 2.4 ± 0.7 |
| CC1NC=COC(=S)O1.F | 33.7 ± 0.7 | 7.5 ± 0.7 |
| CC(NCC=O)OC(F)=S | 36.8 ± 0.7 | -8.2 ± 0.7 |
| CC(N/C=C\O)OC(F)=S | 43.3 ± 0.7 | -3.1 ± 0.7 |

C[SiH2]N1O[C@H](Cl)OC[C@H]1C

| product | barrier (kcal/mol) | reaction energy (kcal/mol) |
|---|---|---|
| C[C@@H]1CO[C@@H](Cl)O[Si@H](C)N1 | 43.1 ± 0.7 | -78.2 ± 0.7 |
| C[SiH2]NC(C)COC(=O)Cl | 61.0 ± 2.1 | -50.9 ± 0.7 |
| C[SiH2]N(OC=O)C(C)CCl | 65.3 ± 0.7 | -9.1 ± 0.7 |
| C[SiH2]N(C)[C@@H]1CO[C@@H](Cl)O1 | 67.9 ± 0.7 | -32.7 ± 0.7 |
| C=C(C)N(OC(O)Cl)[SiH2]C | 79.3 ± 0.7 | 4.5 ± 0.7 |
| C/[SiH]=N/[C@H](C)CO[C@H](O)Cl | 79.3 ± 2.1 | -10.7 ± 0.7 |

C=NC(OC(=O)CF)N(C)C

| product | barrier (kcal/mol) | reaction energy (kcal/mol) |
|---|---|---|
| CN(C)/C=N/COC(=O)CF | 15.9 ± 0.8 | -10.2 ± 0.8 |
| C[N+]1(C)C=NC1.O=C([O-])CF | 54.4 ± 0.8 | 37.7 ± 0.8 |
| CN1CCNC1OC(=O)CF | 96.0 ± 0.8 | -16.7 ± 0.8 |

CC1(C)CO[C@]2(N)ON[C@]12C

| product | barrier (kcal/mol) | reaction energy (kcal/mol) |
|---|---|---|
| CC1(C)COC(=[NH2+])C1(C)N[O-] | 38.9 ± 0.8 | 35.0 ± 0.8 |
| CC1(C)COC(=N)C1(C)NO | 40.5 ± 0.8 | -7.1 ± 0.8 |
| CC(=N)C(C)(C)COC(N)=O | 40.8 ± 0.8 | -55.9 ± 0.8 |
| CC(C)(CO)C1(C)NOC1=N | 55.4 ± 0.8 | 11.6 ± 0.8 |
| CC1NOC(=N)OCC1(C)C | 87.8 ± 0.8 | 0.1 ± 0.8 |